Loss of methylamine, calculated (gas phase, no zero-point energy; products apart; closed-shell steps only; machine-learned potential, ±0.6 kcal/mol)

(barrier, reaction energy; kcal/mol)
C[C@H](CN)C(=O)[C@@H](C)Cl | C=CC(=O)C(C)Cl.CN | 71 | 27
CCC1(NC)CC=NCC1 | CCC1=CC=NCC1.CN | 54 | 14
CC[C@@](C)(S)[C@H](N)NC | CCC(C)(S)C=N.CN | 48 | 15
CCC(NC)C(CO)CO | C/C=C/C(CO)CO.CN | 85 | 21
CNC1(C)CC=C(N)C1 | C=C1CC=C(N)C1.CN | 71 | 20
CCC(=O)C(C)(F)NC | C=C(F)C(=O)CC.CN | 73 | 27
CNC(C)(CF)SN | C=C(CF)SN.CN | 72 | 24
CNC(O)(F)C#CC(C)(C)P | CC(C)(P)C#CC(=O)F.CN | 36 | 7
CNCCSN | C=CSN.CN | 60 | 17